Partners for O=C/C=C\C(=O)O: lowest computed barriers found (gas phase, no zero-point energy; relative to separate molecules; from a machine-learned potential, ±0.7 kcal/mol)

| partner | products | barrier (kcal/mol) | reaction energy (kcal/mol) |
|---|---|---|---|
| formonitrile oxide | O=C(O)/C=C\C1OC=NO1 | 13.8 | -33.9 |
| imidazole | O=C[C@@H]1[C@H](C(=O)O)[C@H]2N=C[C@@H]1N2 | 14.5 | -4.4 |
| aniline | NC1=C[C@@H]2C=C[C@H]1[C@H](C=O)[C@@H]2C(=O)O | 28.9 | -0.3 |
| hydrogen sulfide | O=C(O)/C=C\C(O)S | 34.8 | -11.9 |
| hydrazine | NNC(C=O)CC(=O)O | 35.1 | -23.0 |
| phosphine | OC1(O)C=CC(P)O1 | 37.9 | -7.5 |